Calculated reactions, lowest barriers found (gas phase, electronic energies; relative to separate molecules; products apart, ions in contact; closed-shell steps only; from a machine-learned potential)

reaction, barrier, reaction energy (kcal/mol)
C#C/C(C)=C\S.NCC#COCl>>CC(=C=CC(=C=O)CN)C=[SH+].[Cl-],6.6 ± 2.2,-30.1 ± 2.2
C=C1CC2=C1N=CC(=C)C2C>>C=C1C=N[C@@]23C(=C)[C@@H]2[C@H]3[C@H]1C,77.1 ± 2.2,26.3 ± 0.8
C=C1CC2=C1N=CC(=C)C2C>>C=C1C=N[C@@]23C(=C)[C@@H]2[C@H]3[C@@H]1C,77.4 ± 2.2,25.3 ± 0.8
ON1CCCO1>>O=NCCCO,41.3 ± 0.4,-9.1 ± 0.4
ON1CCCO1>>C1=NOCC1.O,50.5 ± 0.4,-23.0 ± 0.4
ON1CCCO1>>OC1CCON1,80.3 ± 0.4,-25.4 ± 0.4
ON1CCCO1>>CCCON=O,97.1 ± 0.4,-6.6 ± 0.4